Easiest reactions found, calculated (gas phase, no zero-point energy; reactants and products apart; closed-shell steps only; machine-learned potential)

reaction, barrier, reaction energy (kJ/mol)
CC(=N)S(C)=O.O >> CC(=N)O.CSO  158 ± 2  -29 ± 2
CC(=N)S(C)=O.O >> CS(=O)C(C)(N)O  194 ± 2  -56 ± 2
CC(=N)S(C)=O.O >> C[C-](NO)[S+](C)O  265 ± 2  240 ± 2
C#CC(=N)CC#CC >> C#CC#N.C=C=CC  191 ± 2  50 ± 2
C#CC(=N)CC#CC >> C#CC1(N)CC1=C=C  228 ± 2  107 ± 2
C#CC(=N)CC#CC >> C#Cc1ccc(C)[nH]1  300 ± 2  -198 ± 2
BO.C#CCCC=N >> BO/C=C/CCC=N  255 ± 2  -104 ± 2
C=CC(N)NC.NC=C=CCF >> CN[C@H](N)[C@@H](C)NC=C=CCF  250 ± 4  -88 ± 4
Br.N=CCCc1ccccc1 >> N=CCCC1=CC(Br)CC=C1  173 ± 4  52 ± 4
Br.N=CCCc1ccccc1 >> N=CCCC1=CC=CC(Br)C1  180 ± 4  49 ± 4
Br.N=CCCc1ccccc1 >> N=CCCC1=CCC(Br)C=C1  187 ± 4  49 ± 4
CCP1CCC(=O)C(C)C1 >> CCP1CCC(O)=C(C)C1  312 ± 3  41 ± 3
CCP1CCC(=O)C(C)C1 >> CCP(CC)CC(C)=C=O  388 ± 3  110 ± 3
OC1=NCC1F >> C=N/C(O)=C/F  146 ± 2  11 ± 2
OC1=NCC1F >> O=C1NCC1F  206 ± 2  -61 ± 2
OC1=NCC1F >> C=CF.N#CO  254 ± 9  66 ± 2
OC1=NCC1F >> O=C=NCCF  319 ± 2  -109 ± 2
OC1=NCC1F >> OC1=NC1CF  338 ± 2  74 ± 2
CP(C)C.N=CCB(O)O >> CC=N.CP(C)CB(O)O  293 ± 3  23 ± 3
C1=CCC=C1.CC(=O)NCC=N >> CC(=O)N[C@H](C=N)[C@@H]1C=CCC1  166 ± 9  -91 ± 4
C1=CCC=C1.CC(=O)NCC=N >> N=CCNC(=O)CC1C=CCC1  221 ± 9  -78 ± 4
NC#CN1CC=C1N=O >> C=Cc1noc([C]N)n1  95 ± 9  -286 ± 3
NC#CN1CC=C1N=O >> C=C/C(N=O)=N/C#CN  98 ± 9  -94 ± 9
NC#CN1CC=C1N=O >> NC1=C=NCC=C=NO1  130 ± 3  -82 ± 3
C=C1COCC1(O)C(C)(C)C >> CC(C)(C)[C@]12COC[C@@]1(C)O2  274 ± 2  19 ± 2
C=C1COCC1(O)C(C)(C)C >> C=C1COCC1=O.CC(C)C  362 ± 2  43 ± 2
C=C(F)BNO >> C=C(F)[BH-]1N[OH+]1  96 ± 2  80 ± 2
C=C(F)BNO >> CC1(F)BNO1  259 ± 2  50 ± 2